Computed reactions, easiest found (electronic energies, gas phase; products apart; closed-shell steps only)

# COCCSSCC1CCC1

| product | barrier (kcal/mol) | reaction energy (kcal/mol) | kind |
|---|---|---|---|
| C=COC.S=[SH]CC1CCC1 | 51.5 ± 0.8 | 41.4 ± 0.8 |  |
| COCC=S.SCC1CCC1 | 74.0 ± 0.8 | 30.4 ± 0.8 |  |
| C.O=CCSSCC1CCC1 | 92.9 ± 2.1 | 1.5 ± 0.8 | loss of methane |

# C=CCCSSCB(O)O

| product | barrier (kcal/mol) | reaction energy (kcal/mol) | kind |
|---|---|---|---|
| C=CCCSB(O)O.C=S | 52.5 ± 0.7 | 24.6 ± 0.7 |  |
| C=CCCS.OB(O)C=S | 65.3 ± 0.7 | 32.7 ± 0.7 |  |
| C=CCC=S.OB(O)CS | 71.9 ± 2.2 | 28.9 ± 0.7 |  |
| C=CC=C.OB(O)CSS | 75.6 ± 0.7 | 24.1 ± 0.7 | loss of butadiene |
| OB(O)C1CCCCSS1 | 85.8 ± 0.7 | -17.5 ± 0.7 |  |

# CC#CCSSCS

| product | barrier (kcal/mol) | reaction energy (kcal/mol) | kind |
|---|---|---|---|
| C=C=C(C)SSCS | 43.8 ± 0.7 | -0.5 ± 0.6 | [1,3] shift of a group |
| C=S.CC#CCSS | 52.1 ± 0.6 | 27.5 ± 0.6 |  |
| CC#CCSCSS | 53.5 ± 0.6 | 1.0 ± 0.6 |  |
| CC1SCS[S+]2C[C-]12 | 57.4 ± 2.1 | 21.4 ± 0.6 |  |
| CC1=CCSSCS1 | 60.0 ± 2.1 | -28.8 ± 0.6 |  |
| CC#CC=S.SCS | 66.8 ± 0.6 | 27.6 ± 0.6 |  |

# Nc1ccc(CSSCc2ccco2)cc1

| product | barrier (kcal/mol) | reaction energy (kcal/mol) | kind |
|---|---|---|---|
| N=C1C=CC(CSSCc2ccco2)=CC1 | 84.4 ± 1.1 | 27.6 ± 1.1 | hydrogen shift |

# N#CCSSCCCO

| product | barrier (kcal/mol) | reaction energy (kcal/mol) | kind |
|---|---|---|---|
| N#CC=S.OCCCS | 63.3 ± 0.6 | 33.5 ± 0.6 |  |
| C=CCSSCC#N.O | 71.6 ± 0.6 | 11.8 ± 0.6 | loss of water |
| N#CCS.OCCC=S | 74.9 ± 0.6 | 28.6 ± 0.6 |  |
| C=O.CCSSCC#N | 93.9 ± 0.6 | 20.3 ± 0.6 | loss of formaldehyde |

# N#Cc1ccc(CSSCO)cc1

| product | barrier (kcal/mol) | reaction energy (kcal/mol) | kind |
|---|---|---|---|
| C=O.N#Cc1ccc(CSS)cc1 | 54.2 ± 0.9 | 21.0 ± 0.9 | loss of formaldehyde |
| N#Cc1ccc(CS)cc1.OC=S | 73.0 ± 2.2 | 15.7 ± 0.9 |  |
| N#CC1=C[C@H]2OCSSC[C@@H]2C=C1 | 75.5 ± 0.9 | 27.8 ± 0.9 |  |